Computed reactions, easiest found (gas phase, no zero-point energy; reactants and products apart)

CC1(C)OC1(C)CO
  CC(C)(O)C1(C)CO1   Ea = 52.4 ± 0.3 kcal/mol, reaction energy -1.9 ± 0.3 kcal/mol
  C=C(C)C(C)(O)CO   Ea = 59.2 ± 0.3 kcal/mol, reaction energy -6.8 ± 0.3 kcal/mol
  C=C(CO)C(C)(C)O   Ea = 61.9 ± 0.3 kcal/mol, reaction energy -6.2 ± 0.3 kcal/mol
  C/C(=C\O)C(C)(C)O   Ea = 62.5 ± 0.3 kcal/mol, reaction energy -10.8 ± 0.3 kcal/mol
  C/C(=C/O)C(C)(C)O   Ea = 67.3 ± 0.3 kcal/mol, reaction energy -13.8 ± 0.3 kcal/mol
  C/C=C\O.CC(C)=O   Ea = 69.6 ± 0.3 kcal/mol, reaction energy +0.1 ± 0.3 kcal/mol
  C=O.CC1OC1(C)C   Ea = 89.4 ± 0.3 kcal/mol, reaction energy +21.0 ± 0.3 kcal/mol
CCN1C=CC1.S=C(Br)C1CO1
  CCN1C=C[C@@H]1S[C@H](Br)[C@H]1CO1   Ea = 32.6 ± 0.9 kcal/mol, reaction energy -21.7 ± 0.8 kcal/mol
  CC[N+]1=C[C@@H](C[C@H]([O-])C(=S)Br)C1   Ea = 51.8 ± 1.1 kcal/mol, reaction energy -2.2 ± 0.9 kcal/mol
[NH+]#CN(CCN)[N+](=O)[O-]
  N#CN(CCN)[N+](=O)O   Ea = 39.1 ± 0.6 kcal/mol, reaction energy +12.0 ± 0.6 kcal/mol
SC1=C(Cl)C1
  C=C(Cl)[C]S   Ea = 27.8 ± 0.4 kcal/mol, reaction energy +7.1 ± 0.3 kcal/mol
  C=C(S)[C]Cl   Ea = 39.2 ± 0.4 kcal/mol, reaction energy +21.8 ± 2.0 kcal/mol
  C=C(Cl)C=S   Ea = 45.9 ± 0.4 kcal/mol, reaction energy -34.4 ± 0.4 kcal/mol
  CC(Cl)=C=S   Ea = 51.7 ± 0.4 kcal/mol, reaction energy -29.4 ± 0.4 kcal/mol
  S=C1C=C1Cl.[H][H]   Ea = 62.4 ± 0.4 kcal/mol, reaction energy +24.6 ± 0.4 kcal/mol